Computed reactions and their energies (gas phase, electronic energies; closed-shell steps only; ±0.03 eV)

N#CC[C@H]1C=C[C@@H]([SH:3])[CH:2]=[CH:1]1>>N#CC[C@H]1C=C[C@@H]2[CH2:2][C@H:1]1[S:3]2
broken S3-H4; formed C1-S3, C2-H4
energy change 0.25 eV

N#CC[C@H:4]1C=[CH:3][C@@H](S)[CH:2]=[CH:1]1>>N#CC[C:4]1=C[C@H:3]2[C@@H](S)[C@H:2]2[CH2:1]1
broken C4-H5; formed C1-H5, C2-C3
energy change 0.54 eV

S[C@H]1C=C[C@@H]([CH2:1]C#[N:2])C=C1>>S[C@H]1C=C[C@@H]([CH:1]=C=[NH:2])C=C1
broken C1-H3; formed N2-H3
energy change 1.24 eV


Clc1cc[c:3]([C@@H]2C=C[C@@H:1](Br)C=[CH:2]2)[cH:4]c1>>ClC1=C[CH2:4][C@:3]2(C=C1)[C@@H]1C=C[C:1](Br)=C[C@@H:2]12
broken C1-H5; formed C2-C3, C4-H5
energy change 1.49 eV

Clc1ccc([C@@H]2[CH:1]=[CH:2][C@@H:3](Br)C=[CH:4]2)cc1>>Clc1ccc([C@@H]2[C@H:1]3[CH2:2][C:3](Br)=C[C@@H:4]23)cc1
broken C3-H5; formed C1-C4, C2-H5
energy change 0.48 eV